Lowest calculated barriers found (gas phase, no zero-point energy; reactants and products apart; closed-shell steps only)

{"reactant": "C=C1COC=NC1C", "reactions_kcal_mol": [{"product": "C/C=N\\C=O.C=C=C", "barrier": 67, "reaction_energy": 40, "error": 1, "type": "retro-[4+2] cycloaddition"}, {"product": "C[C@@]12C[C@@H]1COC=N2", "barrier": 69, "reaction_energy": 5, "error": 2}, {"product": "[C-]#[N+]C(C)C(=C)CO", "barrier": 72, "reaction_energy": 20, "error": 1}, {"product": "C=NC(C)C(=C)C=O", "barrier": 85, "reaction_energy": 10, "error": 1}]}
{"reactant": "CP(C)C(C)(O)F", "reactions_kcal_mol": [{"product": "CC(=O)P(C)C.F", "barrier": 38, "reaction_energy": 7, "error": 1, "type": "loss of hydrogen fluoride"}, {"product": "CP(F)C(C)(C)O", "barrier": 48, "reaction_energy": -16, "error": 1}, {"product": "C=C(O)P(C)C.F", "barrier": 52, "reaction_energy": 18, "error": 1, "type": "loss of hydrogen fluoride"}, {"product": "C=C(F)P(C)C.O", "barrier": 75, "reaction_energy": 21, "error": 1, "type": "loss of water"}, {"product": "CC(=O)F.CPC", "barrier": 77, "reaction_energy": 6, "error": 1}, {"product": "C.CP1OC1(C)F", "barrier": 80, "reaction_energy": 19, "error": 1, "type": "loss of methane"}, {"product": "C.CP(C)C(=O)F", "barrier": 86, "reaction_energy": 2, "error": 1, "type": "loss of methane"}]}
{"reactant": "CC(=O)/C=C/S.CC(O)CCBr", "reactions_kcal_mol": [{"product": "C/C(O)=C/[C@@H](S)[C@H](Br)C[C@H](C)O", "barrier": 49, "reaction_energy": -14, "error": 1, "type": "addition"}, {"product": "CC(=O)[C@@H](CS)O[C@H](C)CCBr", "barrier": 61, "reaction_energy": -10, "error": 1, "type": "addition"}, {"product": "CC(=O)C[C@@H](S)C[C@H](O)CCBr", "barrier": 76, "reaction_energy": -21, "error": 1, "type": "addition"}]}
{"reactant": "C=C=C(C)/C(=C/C)CCl", "reactions_kcal_mol": [{"product": "C=C=C(C)C(=C)C=C.Cl", "barrier": 48, "reaction_energy": 19, "error": 1, "type": "loss of hydrogen chloride"}, {"product": "CC1=CCC(C)=C1CCl", "barrier": 103, "reaction_energy": -34, "error": 1}]}
{"reactant": "N[C@@]1(Br)C[C@]1(Br)CF", "reactions_kcal_mol": [{"product": "Br.N=C1CC1(Br)CF", "barrier": 33, "reaction_energy": 28, "error": 1, "type": "loss of hydrogen bromide"}, {"product": "Br.NC1=CC1(Br)CF", "barrier": 40, "reaction_energy": 31, "error": 1, "type": "loss of hydrogen bromide"}, {"product": "C=C(N)C(Br)(Br)CF", "barrier": 42, "reaction_energy": -7, "error": 1}, {"product": "C=C(Br)/C=C(/N)Br.F", "barrier": 63, "reaction_energy": 1, "error": 1, "type": "loss of hydrogen fluoride"}, {"product": "Br.NC1(Br)C=C1CF", "barrier": 71, "reaction_energy": 37, "error": 1, "type": "loss of hydrogen bromide"}, {"product": "C=C(Br)C(N)(Br)CF", "barrier": 75, "reaction_energy": -5, "error": 1}]}
{"reactant": "C=NC1OCP1.N=NC12N=S1N2", "reactions_kcal_mol": [{"product": "NN(C/N=C1\\OCP1)C12N=S1N2", "barrier": 21, "reaction_energy": -36, "error": 1, "type": "addition"}, {"product": "C(/N=C1\\OCP1)NNC12N=S1N2", "barrier": 24, "reaction_energy": -32, "error": 1, "type": "addition"}]}
{"reactant": "[SiH3]C1=CCCCO1", "reactions_kcal_mol": [{"product": "C=C.C=CC(=O)[SiH3]", "barrier": 57, "reaction_energy": 34, "error": 1, "type": "retro-[4+2] cycloaddition"}, {"product": "O=C([SiH3])C1CCC1", "barrier": 74, "reaction_energy": 13, "error": 2, "type": "[1,3] shift of a group"}, {"product": "C=CCCC(=O)[SiH3]", "barrier": 74, "reaction_energy": 10, "error": 1}, {"product": "C=CC/C=C(\\O)[SiH3]", "barrier": 80, "reaction_energy": 13, "error": 1}, {"product": "O=CCC/C=C/[SiH3]", "barrier": 96, "reaction_energy": 4, "error": 2}]}
{"reactant": "C=C1COC(O)C1(C)C", "reactions_kcal_mol": [{"product": "C=C(CO)C(C)(C)C=O", "barrier": 44, "reaction_energy": 8, "error": 1}, {"product": "CC(C)=C(C)COC=O", "barrier": 52, "reaction_energy": -4, "error": 1}, {"product": "C=C(COC=O)C(C)C", "barrier": 84, "reaction_energy": -3, "error": 1}]}